[1,4] hydrogen shift: 12 computed examples (electronic energies, gas phase; closed-shell steps only; from a machine-learned potential)

barrier, reaction energy in kcal/mol
- O=CC(=O)C1C=C(S)OCP1 → O=C=C([O-])C1CC(=[SH+])OCP1: 63.2 ± 2.1, 54.7 ± 2.1
- NC(=C=NS)/C(S)=C/O → [NH2+]=C(/C=N\S)/C([S-])=C/O: 21.1 ± 0.6, -17.4 ± 2.1
- CNC(C)(C)C(=O)OCO → C=[NH+]C(C)(C)C([O-])OCO: 65.9 ± 0.7, 59.1 ± 0.7
- CC=C=C(C)SN → C/C=C\[C-](C)[S+]=N: 36.9 ± 0.5, 4.4 ± 0.5
- C=C1CCC2=C1C(C)O2 → CC1=C2C(=[O+][C-]2C)CC1: 80.6 ± 0.6, 45.9 ± 2.1
- S=CCC1CCSN1 → [S-]CCC1CC[S+]=N1: 41.5 ± 2.1, 32.7 ± 2.1
- COB(C)C(C)=N → C=[B-](OC)C(C)=[NH2+]: 44.3 ± 0.5, 25.4 ± 0.5
- C=CCC1C[CH+]CCC1 → [CH2+]/C=C/C1CCCCC1: 9.1 ± 0.4, -9.4 ± 0.4
- CC(O)C1=C=CN=C1 → CC([O-])C1=CC=[N+]=C1: 25.1 ± 2.1, -11.7 ± 2.1
- N/C(F)=C(O)/C=C\P → [NH2+]=C(F)/C([O-])=C/CP: 43.1 ± 0.6, 10.2 ± 0.6
- CC1=C(N=O)NNC1C → C=C1/C(=N\[O-])N[NH2+]C1C: 94.7 ± 0.6, 38.5 ± 0.6
- C#CSC(C)OC(C)C → C=[C-]/[S+]=C(\C)OC(C)C: 60.6 ± 0.7, 33.9 ± 0.6